Computed reactions, easiest found (gas phase, no zero-point energy; reactants and products apart)

Reactant: CC(O)(Br)C=N
Product: CC(=O)C(N)Br
Barrier: 17.2 ± 0.4 kcal/mol
Reaction energy: -7.7 ± 0.4 kcal/mol

Reactant: CC(O)(Br)C=N
Product: Br.CC(=O)C=N
Barrier: 37.5 ± 0.4 kcal/mol
Reaction energy: +13.3 ± 0.5 kcal/mol

Reactant: CC(O)(Br)C=N
Product: Br.CC(O)=C=N
Barrier: 61.1 ± 0.4 kcal/mol
Reaction energy: +38.6 ± 0.4 kcal/mol

Reactant: CC(O)(Br)C=N
Product: C[C@]1(Br)O[C@H]1N
Barrier: 72.9 ± 0.4 kcal/mol
Reaction energy: +14.7 ± 0.4 kcal/mol

Reactant: CC(O)(Br)C=N
Product: N=CC(O)CBr
Barrier: 76.2 ± 0.4 kcal/mol
Reaction energy: +5.5 ± 0.4 kcal/mol

Reactant: CC(O)(Br)C=N
Product: C=C(Br)C=N.O
Barrier: 81.2 ± 0.4 kcal/mol
Reaction energy: +20.1 ± 0.4 kcal/mol

Reactant: C1CC2(CS2)O1.CC(O)CNN
Product: C[C@H](O)CN[NH2+]C[C@@]1([S-])CCO1
Barrier: 37.8 ± 0.9 kcal/mol
Reaction energy: -9.6 ± 0.9 kcal/mol

Reactant: CC1=NCC1O.O=c1ccc(O)ns1
Product: C=C1[C@H](O)CN1[C@@H]1CC(=O)SN=C1O
Barrier: 37.5 ± 1.0 kcal/mol
Reaction energy: -6.0 ± 1.0 kcal/mol

Reactant: CC1=NCC1O.O=c1ccc(O)ns1
Product: CC1=NC[C@H]1O[C@H]1CC(O)=NSC1=O
Barrier: 54.7 ± 1.0 kcal/mol
Reaction energy: -7.3 ± 1.0 kcal/mol

Reactant: C=C(N)CC1NO1
Product: C=C(N)COC=N
Barrier: 35.6 ± 0.5 kcal/mol
Reaction energy: -43.3 ± 0.5 kcal/mol

Reactant: C=C(N)CC1NO1
Product: C=C(N)CNC=O
Barrier: 39.6 ± 2.1 kcal/mol
Reaction energy: -60.8 ± 0.5 kcal/mol

Reactant: C=C(N)CC1NO1
Product: C=C(N)CC(N)=O
Barrier: 40.4 ± 2.1 kcal/mol
Reaction energy: -70.3 ± 0.5 kcal/mol

Reactant: C=C(N)CC1NO1
Product: C=C(N)C/C=[NH+]/[O-]
Barrier: 42.3 ± 0.5 kcal/mol
Reaction energy: -4.3 ± 0.5 kcal/mol

Reactant: CC(C)([SiH3])P.CC/C(Cl)=N/C
Product: CC(C)(P)[SiH2]Cl.CC/C=N/C
Barrier: 34.4 ± 0.8 kcal/mol
Reaction energy: -31.5 ± 0.8 kcal/mol

Reactant: CC(C)([SiH3])P.CC/C(Cl)=N/C
Product: CCC(Cl)(NC)PC(C)(C)[SiH3]
Barrier: 41.8 ± 0.8 kcal/mol
Reaction energy: -12.5 ± 0.8 kcal/mol

Reactant: CC(C)([SiH3])P.CC/C(Cl)=N/C
Product: CCC(Cl)N(C)[SiH2]C(C)(C)P
Barrier: 47.2 ± 0.8 kcal/mol
Reaction energy: -34.9 ± 0.8 kcal/mol

Reactant: CC(C)([SiH3])P.CC/C(Cl)=N/C
Product: CCC(Cl)N(C)PC(C)(C)[SiH3]
Barrier: 72.8 ± 0.8 kcal/mol
Reaction energy: -19.7 ± 0.8 kcal/mol

Reactant: CNC1(CCl)C=C1C=N
Product: C/[NH+]=C(/C=C=C[NH-])CCl
Barrier: 26.1 ± 0.6 kcal/mol
Reaction energy: +10.8 ± 0.6 kcal/mol

Reactant: CNC1(CCl)C=C1C=N
Product: C=C(C=N)/C(CCl)=N/C
Barrier: 33.7 ± 0.7 kcal/mol
Reaction energy: -34.6 ± 0.6 kcal/mol

Reactant: CNC1(CCl)C=C1C=N
Product: C=[NH+]C1(CCl)C/C1=C/[NH-]
Barrier: 44.0 ± 0.6 kcal/mol
Reaction energy: +29.4 ± 0.6 kcal/mol

Reactant: CNC1(CCl)C=C1C=N
Product: C[NH2+]C1([CH-]Cl)C=C1C=N
Barrier: 67.0 ± 0.7 kcal/mol
Reaction energy: +58.0 ± 0.7 kcal/mol